Easiest reactions found, calculated (electronic energies, gas phase; reactants and products apart; closed-shell steps only)

**CCN=C=C=C(C)[SiH3]**

| product | barrier (kcal/mol) | reaction energy (kcal/mol) | kind |
|---|---|---|---|
| C/C([SiH3])=C/C#N.C=C | 33 ± 1 | -15 ± 1 | loss of ethylene |
| C/C=N\[C]/C=C(\C)[SiH3] | 51 ± 1 | 6 ± 1 | [1,4] hydrogen shift |
| C/C=N\[C]/C=C(/C)[SiH3] | 52 ± 1 | 6 ± 1 | [1,4] hydrogen shift |
| CCN[C]C1=C([SiH3])C1 | 76 ± 1 | 37 ± 1 |  |

**C=C1COC=N1.OC/C(Br)=C/Br**

| product | barrier (kcal/mol) | reaction energy (kcal/mol) | kind |
|---|---|---|---|
| OC[C@@H](Br)[C@H](Br)Cc1cocn1 | 28 ± 1 | -43 ± 1 | addition |
| C=C1COC(OC/C(Br)=C/Br)N1 | 37 ± 1 | -11 ± 1 | addition |
| C=C1CO[C@@H]([C@@H](Br)/C(Br)=C\O)N1 | 40 ± 1 | -17 ± 1 | addition |
| CC1=NC(/C(Br)=C(/Br)CO)OC1 | 63 ± 1 | -21 ± 1 | addition |

**CC(=N)C(O)/C(C=O)=N\O**

| product | barrier (kcal/mol) | reaction energy (kcal/mol) | kind |
|---|---|---|---|
| CC1=N[C@@H](O)/C(=N/O)[C@@H]1O | 46 ± 1 | -5 ± 1 |  |
| CC(=N)/C=C(/C=O)N=O.O | 50 ± 1 | 31 ± 2 | loss of water |
| CC(=N)C=O.O=C/C=N/O | 90 ± 2 | 18 ± 1 |  |
| CC1=N[C@@](C=O)(NO)[C@H]1O | 95 ± 1 | 21 ± 1 |  |
| C.N#CC(O)/C(C=O)=N\O | 103 ± 1 | 11 ± 1 | loss of methane |
| CC=N.O=CC(C=O)=NO | 104 ± 1 | 26 ± 1 |  |

**C=C(N)C(Br)=C=C=CC**

| product | barrier (kcal/mol) | reaction energy (kcal/mol) | kind |
|---|---|---|---|
| CC=C=C=C(Br)C(C)=N | 65 ± 1 | -5 ± 1 | [1,3] hydrogen shift |
| C/C=C/C#CBr.C=C=N | 69 ± 1 | 31 ± 1 |  |